Calculated barriers (gas phase, no zero-point energy; closed-shell steps only; from a machine-learned potential)

Start: CC/C=C(/C)O[SiH2]C

| product | barrier (kJ/mol) | kind |
|---|---|---|
| CCC/C(C)=[O+]\[SiH-]C | 244 ± 2 | [1,4] hydrogen shift |
| CC1=C[C@@H](C)[Si@@H](C)O1.[H][H] | 294 ± 2 | loss of hydrogen |
| C=C=CCC.C[SiH2]O | 340 ± 2 |  |

Start: N=C/N=C(/F)S/C(F)=C1/NS1

| product | barrier (kJ/mol) | kind |
|---|---|---|
| FC1=NC2NC(F)(S1)[C-]1N[S+]12 | 162 ± 3 |  |
| N=C/N=C(/F)S/C(F)=C1N=[SH]/1 | 228 ± 3 | [1,2] hydrogen shift |

Start: CC1(F)CNP1

| product | barrier (kJ/mol) | kind |
|---|---|---|
| CC1=PNC1.F | 235 ± 2 | loss of hydrogen fluoride |
| C=N.CC(F)=P | 262 ± 9 | retro-[2+2] cycloaddition |
| C=C1CNP1.F | 269 ± 2 | loss of hydrogen fluoride |
| CC1=[PH]2NC12.F | 284 ± 2 | loss of hydrogen fluoride |
| C[C@@H](F)[C@H]1NP1 | 389 ± 2 |  |

Start: CC1=CC([SiH2]F)C=C1F

| product | barrier (kJ/mol) | kind |
|---|---|---|
| CC1=C(F)C=CC1[SiH2]F | 59 ± 3 | [1,5] shift of a group |
| CC1=C(F)C([SiH2]F)C=C1 | 63 ± 3 | [1,5] shift of a group |
| CC1=C(F)CC([SiH2]F)=C1 | 140 ± 3 | [1,5] hydrogen shift |
| CC1=C(F)[C@@H]2[C@H](C1)[Si@@H]2F | 241 ± 3 |  |
| CC1=C(F)C[C@@H]2[C@H]1[Si@@H]2F | 247 ± 3 |  |